Reactions found by calculation (gas phase, electronic energies; products apart; closed-shell steps only)

CN1CC[CH:1]=C1C=[O:2]>>CN1CC[CH:1]2C1=C[O:2]2
formed C1–O2
barrier 276 ± 2 kJ/mol, reaction energy +195 ± 2 kJ/mol

O=CC1=[CH:2]CCN1[CH3:1]>>[O-]/C=C1/[N+](=[CH2:1])CC[CH2:2]1
broken C1–H3; formed C2–H3
barrier 300 ± 2 kJ/mol, reaction energy +72 ± 2 kJ/mol

C[N:1]1C(C=O)=[CH:3]C[CH2:2]1>>C/[N:1]=C(\C=O)[CH:3]1C[CH2:2]1
broken N1–C2; formed C2–C3
barrier 319 ± 9 kJ/mol, reaction energy +85 ± 2 kJ/mol

CC[P:1](OC)(O[CH3:3])=[O:2]>>CC[P:1]1(OC)([OH:2])O[CH2:3]1
broken C3–H4; formed P1–C3, O2–H4
barrier 271 ± 2 kJ/mol, reaction energy +200 ± 2 kJ/mol

COP(OC)([CH2:1]C)=[O:2]>>COP(OC)(=[CH:1]C)[OH:2]
broken C1–H3; formed O2–H3
barrier 282 ± 2 kJ/mol, reaction energy +188 ± 2 kJ/mol

CO[P:1](C[CH3:3])(OC)=[O:2]>>CO[P:1]1(OC)([OH:2])C[CH2:3]1
broken C3–H4; formed P1–C3, O2–H4
barrier 325 ± 2 kJ/mol, reaction energy +264 ± 2 kJ/mol

CC[P:1](=O)(OC)[O:2][CH3:3]>>CC[PH:1](=O)OC.[O:2]=[CH2:3]
broken P1–O2, C3–H4; formed P1–H4
barrier 397 ± 2 kJ/mol, reaction energy +193 ± 2 kJ/mol

COP(OC)([CH2:1][CH3:3])=[O:2]>>COP(OC)(=[CH2:1])[O:2][CH3:3]
broken C1–C3; formed O2–C3
barrier 438 ± 3 kJ/mol, reaction energy +227 ± 2 kJ/mol

C[B:1](C)[CH2:2][CH2:3]C>>C[BH:1]C.C[CH:3]=[CH2:2]
broken B1–C2, C3–H4; formed B1–H4
barrier 137 ± 2 kJ/mol, reaction energy +136 ± 2 kJ/mol

C[B:1](C[CH2:3]C)[CH3:2]>>C[B:1]1C[CH:3]1C.[CH4:2]
broken B1–C2, C3–H4; formed B1–C3, C2–H4
barrier 239 ± 2 kJ/mol, reaction energy +171 ± 2 kJ/mol

C[B:1](CC[CH3:3])[CH3:2]>>C[B:1]1CC[CH2:3]1.[CH4:2]
broken B1–C2, C3–H4; formed B1–C3, C2–H4
barrier 252 ± 2 kJ/mol, reaction energy +117 ± 2 kJ/mol

CC[CH2:3][B:1](C)[CH3:2]>>CC/[CH:3]=[B:1]\C.[CH4:2]
broken B1–C2, C3–H4; formed C2–H4
barrier 262 ± 2 kJ/mol, reaction energy +186 ± 2 kJ/mol

CCC[B:2]([CH3:1])[CH3:3]>>CCC[B:2]=[CH2:3].[CH4:1]
broken C1–B2, C3–H4; formed C1–H4
barrier 277 ± 2 kJ/mol, reaction energy +186 ± 2 kJ/mol

C[B:1](C)[CH2:2]C[CH3:3]>>C1[CH2:2][CH2:3]1.C[BH:1]C
broken B1–C2, C3–H4; formed B1–H4, C2–C3
barrier 333 ± 2 kJ/mol, reaction energy +168 ± 2 kJ/mol